Isomers, calculated energies in kcal/mol (gas phase, electronic energies; best shapes found; from a machine-learned potential, ±0.6 kcal/mol)

| isomer | energy |
|---|---|
| CCC(C)(Cl)C(=S)S | 0.0 |
| CC(C)(CCl)C(=S)S | 1.0 |
| CCC(C)(Cl)SC=S | 4.5 |
| CC[C@@]1(Cl)S[C@]1(C)S | 8.1 |

| isomer | energy |
|---|---|
| C=C1O[Si@@H](C)O[C@H](C)[C@]1(C)Cl | 0.0 |
| C=C(O[SiH2]C)C(C)(Cl)C(C)=O | 40.8 |
| C[SiH2]O[C@@]1(C)CC(=O)[C@]1(C)Cl | 42.2 |

| isomer | energy |
|---|---|
| CC/C(NC)=C(\C)F | 0.0 |
| C=CC(C)(F)CNC | 4.0 |
| CN[C@@H]1[C@@H](C)[C@]1(C)F | 12.2 |

| isomer | energy |
|---|---|
| Cc1cc(OCCO)co1 | 0.0 |
| CC#CC(C=O)OCCO | 35.0 |
| CC#C/C(=C\O)OCCO | 36.3 |
| CC1=C=C(OCCO)CO1 | 48.3 |